Calculated barriers (gas phase, no zero-point energy; relative to separate molecules; closed-shell steps only)

reactant: C=CNCNO.FC1NOCO1
product: C1=NOCO1.C=CNCNO.F
barrier: 23.8 ± 0.8 kcal/mol

reactant: C=CNCNO.FC1NOCO1
product: C=O.CC(NCNO)NC(=O)F
barrier: 52.2 ± 0.8 kcal/mol

reactant: CP1CN=C1CF
product: C=N/C(CF)=P/C
barrier: 23.4 ± 0.5 kcal/mol

reactant: CP1CN=C1CF
product: C=PC.N#CCF
barrier: 55.0 ± 2.1 kcal/mol

reactant: CP1CN=C1CF
product: CP1CN/C1=C/F
barrier: 71.3 ± 0.5 kcal/mol

reactant: CP1CN=C1CF
product: C=C1N=CP1C.F
barrier: 79.2 ± 0.7 kcal/mol

reactant: CCSC1(C)CS1
product: CCSCC(C)=S
barrier: 47.0 ± 0.5 kcal/mol

reactant: CCSC1(C)CS1
product: CCS/C(C)=C\S
barrier: 48.3 ± 0.5 kcal/mol

reactant: CCSC1(C)CS1
product: C=C(CS)SCC
barrier: 49.5 ± 0.5 kcal/mol

reactant: CCSC1(C)CS1
product: C=C1CS1.CCS
barrier: 79.5 ± 2.1 kcal/mol

reactant: CC=C=C(C)/C(F)=C/C
product: C/C=C1/C(C)=C(F)C1C
barrier: 35.4 ± 0.6 kcal/mol

reactant: CC=C=C(C)/C(F)=C/C
product: C=CC1=C(C)C1(F)CC
barrier: 60.1 ± 0.7 kcal/mol

reactant: CC=C=C(C)/C(F)=C/C
product: C=CC1(F)C(C)=C1CC
barrier: 62.6 ± 0.7 kcal/mol

reactant: CC=C=C(C)/C(F)=C/C
product: C=C/C(F)=C(C)\C=C/C
barrier: 71.2 ± 0.7 kcal/mol

reactant: CC=C=C(C)/C(F)=C/C
product: C=C/C=C(C)\C(F)=C\C
barrier: 71.4 ± 0.6 kcal/mol

reactant: CC=C=C(C)/C(F)=C/C
product: C=C/C(F)=C(C)/C=C\C
barrier: 78.7 ± 0.6 kcal/mol

reactant: C1=C2CCNC12.FC1CC=C1S
product: F[C@H]1C=C[C@@]1(S)[C@@]12CCN[C@@H]1C2
barrier: 12.7 ± 0.9 kcal/mol

reactant: COC[C@](C)(F)[C@H](C)CBr
product: Br.C=C(C)C(C)(F)COC
barrier: 58.2 ± 0.8 kcal/mol

reactant: COC[C@](C)(F)[C@H](C)CBr
product: CO/C=C(\C)C(C)CBr.F
barrier: 58.2 ± 0.7 kcal/mol

reactant: COC[C@](C)(F)[C@H](C)CBr
product: C=C(COC)C(C)CBr.F
barrier: 62.5 ± 0.7 kcal/mol

reactant: COC[C@](C)(F)[C@H](C)CBr
product: COC/C(C)=C(\C)CBr.F
barrier: 63.4 ± 0.7 kcal/mol

reactant: COC[C@](C)(F)[C@H](C)CBr
product: C.C[C@H](CBr)[C@@](C)(F)C=O
barrier: 93.0 ± 2.1 kcal/mol

reactant: COC[C@](C)(F)[C@H](C)CBr
product: C=O.CC(CBr)C(C)(C)F
barrier: 93.2 ± 2.1 kcal/mol

reactant: CC(=N)BO
product: CC(=[NH2+])B[O-]
barrier: 18.2 ± 0.3 kcal/mol

reactant: CC(=N)BO
product: C[C]NBO
barrier: 26.8 ± 0.3 kcal/mol

reactant: CC(=N)BO
product: C/C(N)=B\O
barrier: 79.6 ± 0.4 kcal/mol

reactant: CC(=N)BO
product: C.N#CBO
barrier: 98.6 ± 0.3 kcal/mol

reactant: C=C(CO)OC=N
product: C#N.CC(=O)CO
barrier: 38.2 ± 0.5 kcal/mol

reactant: C=C(CO)OC=N
product: C#CCO.NC=O
barrier: 53.7 ± 0.5 kcal/mol

reactant: C=C(CO)OC=N
product: C=C(O)COC=N
barrier: 63.4 ± 0.5 kcal/mol

reactant: C=C(CO)OC=N
product: N=CCC(=O)CO
barrier: 69.5 ± 0.6 kcal/mol

reactant: C=C(CO)OC=N
product: C=COC=N.C=O
barrier: 96.7 ± 0.5 kcal/mol

reactant: ClN1CCCO1.N#CO
product: N#COCCCN(O)Cl
barrier: 47.7 ± 0.6 kcal/mol

reactant: CC1O[SiH2]S1.CCC1=CON1C
product: CC/C([C@H]1[SiH2]O[C@@H](C)S1)=[N+](\C)[O-]
barrier: 36.4 ± 0.9 kcal/mol

reactant: CC1O[SiH2]S1.CCC1=CON1C
product: C=NO/C=C/CC.CC1O[SiH2]S1
barrier: 65.8 ± 0.8 kcal/mol

reactant: CC1O[SiH2]S1.CCC1=CON1C
product: C.CCC1=NO[C@H]1[Si@@H]1O[C@H](C)S1
barrier: 66.5 ± 0.8 kcal/mol

reactant: CCC(C)Cl
product: C=CCC.Cl
barrier: 55.4 ± 0.3 kcal/mol

reactant: CCC(C)Cl
product: C/C=C/C.Cl
barrier: 55.5 ± 0.3 kcal/mol

reactant: CCC(C)Cl
product: C/C=C\C.Cl
barrier: 56.3 ± 0.3 kcal/mol

reactant: CCC(C)Cl
product: CCCCCl
barrier: 73.5 ± 0.4 kcal/mol

reactant: CCC(C)Cl
product: CC(C)CCl
barrier: 74.1 ± 0.3 kcal/mol

reactant: CCC(C)Cl
product: C=C(Cl)CC.[H][H]
barrier: 104.5 ± 2.0 kcal/mol

reactant: CCC(C)Cl
product: C=CC(C)Cl.[H][H]
barrier: 128.3 ± 0.4 kcal/mol

reactant: CC(C)(C)[NH2+]CC(N)=O
product: CC(C)(C)[NH2+]CC(=N)O
barrier: 53.0 ± 0.6 kcal/mol

reactant: CC(C)(C)[NH2+]CC(N)=O
product: C.CC(C)=[NH+]/C=C(/N)O
barrier: 91.6 ± 0.6 kcal/mol